Lowest calculated barriers found (gas phase, no zero-point energy; products apart; ±2 kJ/mol)

CC(N)(O)C1=CC1
  CC(=O)C1=CC1.N   ΔE +28 kJ/mol, barrier 171 kJ/mol  (loss of ammonia)
  CC(=N)C1=CC1.O   ΔE +39 kJ/mol, barrier 222 kJ/mol  (loss of water)
  C=C(N)C1=CC1.O   ΔE +47 kJ/mol, barrier 234 kJ/mol  (loss of water)
  C1=CC1.CC(N)=O   ΔE +1 kJ/mol, barrier 262 kJ/mol
  CC(N)=C1C=C1.O   ΔE +100 kJ/mol, barrier 284 kJ/mol  (loss of water)
  C.NC(=O)C1=CC1   ΔE -18 kJ/mol, barrier 325 kJ/mol  (loss of methane)